Calculated reaction energies (electronic energies, gas phase; products apart; ±0.7 kcal/mol)

CC[C@H]([CH:2]=[CH2:1])[C@H:3](N=[O:4])N(C)C>>CC[C@@H]1[C@@H:2]([CH3:1])[O:4]N=[C:3]1N(C)C
broken C3-H5; formed C1-H5, C2-O4
reaction energy -40 kcal/mol

CN(C)[C@@H](N=O)[C@@H:2](C=[CH2:1])[CH2:3][CH3:4]>>CN(C)C(N=O)/[CH:2]=C/[CH3:1].[CH2:3]=[CH2:4]
broken C2-C3, C4-H5; formed C1-H5
reaction energy 24 kcal/mol

CN(C)[C@@H](N=O)[C@H](C[CH3:3])[CH:2]=[CH2:1]>>CN(C)C(N=O)C1C[CH2:3][CH2:1][CH2:2]1
broken C3-H4; formed C1-C3, C2-H4
reaction energy -16 kcal/mol

CC/N=C(O)/C(=C/[CH2:2][OH:3])[NH2:1]>>CC/N=C(\O)C(C=[CH2:2])=[NH:1].[OH2:3]
broken N1-H4, C2-O3; formed O3-H4
reaction energy 13 kcal/mol

CC/N=C(O)/C([NH2:1])=[CH:2]/C[OH:3]>>CC/N=C(\O)C(=[NH:1])[CH2:2]C[OH:3]
broken N1-H4, O3-H5; formed C2-H5, O3-H4
reaction energy -2 kcal/mol

CC/[N:1]=C(/C([NH2:3])=[CH:4]/CO)[OH:2]>>CC[N:1]1C([O-:2])=C([NH3+:3])[CH:4]1CO
broken O2-H5; formed N1-C4, N3-H5
reaction energy 45 kcal/mol

CC/[C:1](O)=C(\F)[P:2](C)[CH2:3][OH:4]>>CC[CH:1](O)/C(F)=[P:2]/C.[CH2:3]=[O:4]
broken P2-C3, O4-H5; formed C1-H5
reaction energy 26 kcal/mol

CC/C(O)=C(\F)[P:1](C)[CH2:2][OH:3]>>CC/C(O)=C(\F)[PH:1]C.[CH2:2]=[O:3]
broken P1-C2, O3-H4; formed P1-H4
reaction energy 21 kcal/mol

CC/C(=C(\F)[P:2](C)[CH2:3]O)[OH:1]>>CCC(/C(F)=[P:2]\C)=[O:1].O[CH3:3]
broken O1-H4, P2-C3; formed C3-H4
reaction energy 19 kcal/mol

CC/C(=C(\F)[P:2](CO)[CH3:3])[OH:1]>>CCC(/C(F)=[P:2]/CO)=[O:1].[CH4:3]
broken O1-H4, P2-C3; formed C3-H4
reaction energy 18 kcal/mol

CC/[C:1](O)=[C:2](\F)P(C)C[OH:3]>>CC[C@@:1]1(O)[C@H:2](F)P(C)C[O:3]1
broken O3-H4; formed C1-O3, C2-H4
reaction energy -14 kcal/mol

CP(CO)/C(F)=[C:2](/[CH2:1]C)[OH:3]>>CP(CO)C(F)=[C:2]=[O:3].C[CH3:1]
broken C1-C2, O3-H4; formed C1-H4
reaction energy 28 kcal/mol

CC1=CCN[SiH]1C([SH:1])[SH:2]>>CC1=CCN[Si@H]1[C@H]([S-:1])[SH2+:2]
broken S1-H3; formed S2-H3
reaction energy 43 kcal/mol

CC1=CCN[SiH]1[CH:1]([SH:2])[SH:3]>>CC1=CCN[SiH]1[CH:1]=[S:3].[SH2:2]
broken C1-S2, S3-H4; formed S2-H4
reaction energy 24 kcal/mol

C[C:1]1=[CH:2]CN[SiH]1C(S)[SH:3]>>C[C@@H:1]1[Si@@H]2NC[C@H:2]1[S:3][C@@H]2S
broken S3-H4; formed C1-H4, C2-S3
reaction energy -6 kcal/mol

CC1=CCN[SiH:1]1[CH:2](S)[SH:3]>>CC1=CCN[SiH2:1]1.S[CH:2]=[S:3]
broken Si1-C2, S3-H4; formed Si1-H4
reaction energy 28 kcal/mol

CC1=C[CH2:1]N[SiH:2]1[CH:3](S)S>>Cc1c[cH:1][nH][siH:2]1.S[CH2:3]S
broken C1-H4, Si2-C3; formed C3-H4
reaction energy 41 kcal/mol

CC1=CCN[SiH:1]1[CH:2](S)[SH:3]>>CC1=CCN/[Si:1]1=[CH:2]\S.[SH2:3]
broken Si1-H4, C2-S3; formed S3-H4
reaction energy 36 kcal/mol